Isomers, calculated energies in kcal/mol (gas phase, electronic energies; best shapes found; from a machine-learned potential, ±0.6 kcal/mol)

isomer,energy
OB(O)/C=C\CN=C=S,0
C=CC(N=C=S)B(O)O,1
OB(O)/C=C/CN=C=S,1
C=CC(SC#N)B(O)O,3
OB(O)[C@@H]1C[C@H]1N=C=S,8

isomer,energy
C=CC(O)C(F)(F)F,0
OC/C=C\C(F)(F)F,3
FC(F)(F)CC1CO1,9
OCC(F)C=C(F)F,15

isomer,energy
OC1C=CCC1,0
C=CC(=O)CC,0
C=C/C(O)=C\C,10
C=CC(O)C=C,19
C=CC1(O)CC1,23
C[C@@H]1C=C[C@@H]1O,24
C=C[C@@H]1C[C@@H]1O,25
C=C[C@@H]1O[C@@H]1C,26
O[C@H]1[C@H]2CC[C@@H]12,31
C=C1[C@@H](C)[C@@H]1O,36

isomer,energy
C=C(C(C)=N)C(C)=O,0
CC(=N)C1=C(C)OC1,20
C=C1OC/C1=C(\C)N,23
C=C=C(CO)C(C)=N,23

isomer,energy
CC[C@@]1(O)CC[C@@H](Cl)[C@@H]1S,0
CCC(=O)CCC(Cl)CS,4
CCC(=O)[C@@H](S)[C@H](Cl)CC,6
CCC(O)(C=S)CCCCl,17
CC[C@@]1(O)CC[C@@H](Cl)[C-]1[SH2+],61

isomer,energy
CNC(=P)C(F)F,0
CN1PC1C(F)F,7
C/N=C(/P)C(F)F,10

isomer,energy
C=C1CO[C@@H]2CNC[C@]12C,0
C=NCC(C)(C)C(=C)C=O,11
C=NCCC1=C(C)COC1,12
C=NCC1(C)COCC1=C,15

isomer,energy
CC(=O)C1=C(O)C=CPS1,0
C/C(O)=C1\SPC=CC1=O,2
C/C(O)=C1\SP=CC=C1O,9

isomer,energy
C[C@@H]1C[C@H](Cl)C=C1O,0
C[C@@]1(O)C=C[C@H](Cl)C1,2
C=C1C[C@@H](Cl)C[C@@H]1O,7
C=C(C)C(O)/C=C/Cl,25
C=C1C[C@@H](CCl)[C@H]1O,28
C=C(C)[C@@H]1O[C@H]1CCl,33

isomer,energy
O=NOC(O)/C=C/Cl,0
O=NOC(Cl)/C=C/O,1
O=[N+]([O-])C(O)/C=C/Cl,1
O=NOC(Cl)/C=C\O,2
[O-]/[N+](O)=C(O)/C=C/Cl,5